Calculated relative energies of isomers, kJ/mol (gas phase, no zero-point energy; best shapes found)

isomer,energy
CC1=CC[C@@H](N)[C@H]1O,0
C/C=C(/C)C(=O)CN,27 ± 2
C=CC(C)C(=O)CN,35 ± 2
C=C/C(C)=C(/O)CN,50 ± 2
C=C(O)/C(C)=C\CN,76 ± 2

---

isomer,energy
C=C1C(=O)C=C(C)C=C1N,0
C=C1C(=N)CC(C)=CC1=O,24 ± 3
CC1=CCC(=C=O)C(N)=C1,56 ± 3
CC1=CC(N)=C2CC1C2=O,218 ± 3

---

isomer,energy
NN[C@@]1(C=O)OCCC[C@H]1N,0
N=C1CCCOC1(CO)NN,4 ± 3
C=CC[C@@H](N)[C@@](O)(C=O)NN,37 ± 3
CCCOC(C=N)(C=O)NN,92 ± 3
N=CCCCO/C(=C/O)NN,108 ± 3

---

isomer,energy
O=C(CBr)/C(O)=C/S,0
O=C(CS)C(=O)CBr,3 ± 2
O=C1CSC1(O)CBr,10 ± 2
O=C(CS)/C(O)=C/Br,14 ± 2
O=C(CBr)C1(O)CS1,23 ± 2
OC1(CBr)O/C1=C/S,143 ± 2

---

isomer,energy
CCC1(C)OCC/C1=N\N,0
CCC(C)/C(CC=O)=N/N,15 ± 3
C=C/C(=N\N)C(C)(O)CC,42 ± 3
C=C(CC)/C(CCO)=N/N,48 ± 3
CCC1(C)OCC/C1=[NH+]\[NH-],99 ± 3
CCOC(C)(C#[N+][NH-])CC,170 ± 3
CC/C(C)=C(\CC[O-])N=[NH2+],307 ± 9

---

isomer,energy
C#CCCC(=O)/C(O)=C/C(=O)OC,0
C#CCCC(=O)C(=O)CC(=O)OC,14 ± 2
C#CCCC1(O)OC(OC)=CC1=O,55 ± 2